Isomers, calculated energies in kJ/mol (gas phase, no zero-point energy; best shapes found)

C=C1OC=CC(=O)C1=N  0
C#CC(=O)C(=N)C(C)=O  115 ± 3
C=C(C=N)OC=C=C=O  162 ± 3
C=C1OC=C=C(O)C1=N  224 ± 3
C=C1OC=C=C([O-])C1=[NH2+]  242 ± 9